Loss of acetone, calculated (gas phase, no zero-point energy; products apart; closed-shell steps only; from a machine-learned potential)

(barrier, reaction energy; kcal/mol)
- COC(=C=O)C(O)OC(C)C → CC(C)=O.CO/C(C=O)=C\O: 43.5 ± 0.5, -9.2 ± 0.4
- C=C(C)OC(C)(C)NC → C=C(C)NC.CC(C)=O: 35.0 ± 0.6, 2.1 ± 0.6
- CPOC(C)(C)SC=O → CC(C)=O.CPOC=S: 43.0 ± 0.6, 11.8 ± 0.6
- C=C(C)OC(C)(C)NC → CC(C)=O.CN=C(C)C: 25.9 ± 0.7, -0.3 ± 0.6
- C=C(C)OC(N)COC → CC(C)=O.COCC=N: 38.9 ± 0.6, 6.3 ± 0.6
- CC(C)C(C)(C)O → CC(C)=O.CCC: 85.8 ± 0.3, 9.5 ± 0.3